Computed activation energies (gas phase, no zero-point energy; relative to separate molecules)

Reactant: CC1(C)CSC1OC(=S)C#N
Product: CC(C)(C=O)CSC(=S)C#N
Barrier: 44.0 ± 0.8 kcal/mol

Reactant: CC1(C)CSC1OC(=S)C#N
Product: C=C(C)C.N#CC(=S)OC=S
Barrier: 67.8 ± 2.1 kcal/mol

Reactant: CC1(C)CSC1OC(=S)C#N
Product: CC1(C)CSC1=O.N=C=C=S
Barrier: 71.2 ± 0.8 kcal/mol

Reactant: CC1(C)CSC1OC(=S)C#N
Product: CC(C)(C=O)CSN=C=C=S
Barrier: 74.3 ± 2.1 kcal/mol

Reactant: CC1(C)CSC1OC(=S)C#N
Product: CC(C)(C=S)COC(=S)C#N
Barrier: 74.5 ± 2.2 kcal/mol

Reactant: CC1(C)CSC1OC(=S)C#N
Product: CC(C)(C)C(=S)OC(=S)C#N
Barrier: 80.9 ± 2.1 kcal/mol

* * *

Reactant: C1=C[C@H]2N[C@H]2C1.C=CO/C=C/C
Product: C=CO[C@H](C=C)[C@@H]1C[C@H]2N[C@H]2C1
Barrier: 41.4 ± 0.8 kcal/mol

Reactant: C1=C[C@H]2N[C@H]2C1.C=CO/C=C/C
Product: C/C=C/OCC[C@H]1C=C[C@@H]2N[C@H]12
Barrier: 43.0 ± 0.8 kcal/mol

Reactant: C1=C[C@H]2N[C@H]2C1.C=CO/C=C/C
Product: C=COC[C@@H](C)[C@@H]1C=C2N[C@H]2C1
Barrier: 71.8 ± 0.9 kcal/mol

Reactant: C1=C[C@H]2N[C@H]2C1.C=CO/C=C/C
Product: C/C=C/O[C@H](C)[C@@H]1C=C2N[C@H]2C1
Barrier: 71.9 ± 2.2 kcal/mol